Computed reactions, easiest found (gas phase, no zero-point energy; reactants and products apart; from a machine-learned potential)

Start: S=C=C1OCC1Cl
* S=C(Cl)C1=CCO1, ΔE -10.7 ± 0.5 kcal/mol; activation energy 43.2 ± 0.5 kcal/mol  ([1,3] shift of a group)
* [S-]C1=C=[O+]CC1Cl, ΔE 14.4 ± 0.5 kcal/mol; activation energy 50.7 ± 0.5 kcal/mol  ([1,2] shift of a group)
* S=CC1=C(Cl)CO1, ΔE -7.0 ± 0.5 kcal/mol; activation energy 88.5 ± 2.1 kcal/mol  ([1,3] hydrogen shift)

Start: CC1(Cl)CCOS1
* CC1=CCOS1.Cl, ΔE 16.9 ± 0.5 kcal/mol; activation energy 34.3 ± 0.5 kcal/mol  (loss of hydrogen chloride)
* C[C@H]1SOC[C@H]1Cl, ΔE 1.5 ± 0.5 kcal/mol; activation energy 64.8 ± 0.5 kcal/mol
* ClCC1CCOS1, ΔE 0.4 ± 0.5 kcal/mol; activation energy 66.7 ± 0.6 kcal/mol

Start: CC/N=C(/N)S.S=C1CSCO1
* C/C=N/[C@](N)(S)S[C@H]1CSCO1, ΔE -0.1 ± 0.8 kcal/mol; activation energy 30.3 ± 0.8 kcal/mol  (addition)
* CCN(SC1CSCO1)C(=N)S, ΔE 0.6 ± 0.8 kcal/mol; activation energy 42.4 ± 0.8 kcal/mol  (addition)

Start: CC1=CC/C1=C(\CO)CS
* CC1=CC[C@]12SC[C@@H]2CO, ΔE -0.4 ± 0.7 kcal/mol; activation energy 53.8 ± 2.1 kcal/mol

Start: ClC1=COPC1.O=C[SiH]1NN1
* ClC1=COP(OC[SiH]2NN2)C1, ΔE -40.7 ± 0.8 kcal/mol; activation energy 25.2 ± 0.8 kcal/mol  (addition)
* O[C@H]([C@H]1OPC=C1Cl)[SiH]1NN1, ΔE -24.1 ± 0.8 kcal/mol; activation energy 26.7 ± 0.8 kcal/mol  (addition)
* ClC1=CPOC1OC[SiH]1NN1, ΔE -17.2 ± 0.8 kcal/mol; activation energy 34.4 ± 0.8 kcal/mol  (addition)
* O=C[Si]1(O/C=C(/Cl)CP)NN1, ΔE -30.1 ± 0.8 kcal/mol; activation energy 34.9 ± 0.8 kcal/mol
* C=O.ClC1=COP([SiH]2NN2)C1, ΔE -7.2 ± 0.8 kcal/mol; activation energy 58.3 ± 0.8 kcal/mol
* OC([SiH]1NN1)P1CC(Cl)=CO1, ΔE -27.8 ± 0.8 kcal/mol; activation energy 58.5 ± 0.8 kcal/mol  (addition)

Start: CC(=O)B1CO1.CC1=CNCO1
* C=C1OCN[C@H]1[C@](C)(O)B1CO1, ΔE -19.5 ± 0.8 kcal/mol; activation energy 21.7 ± 0.9 kcal/mol  (addition)